Isomers by computed energy, kJ/mol (gas phase, electronic energies; best shapes found)

isomer,energy
CC[C@@H]1C[C@@](N)(O)CO1,0
NC(O)(CO)CC1CC1,63 ± 3
[NH3+]C(O)([CH-]O)CC1CC1,352 ± 3

---

isomer,energy
CC(=N/S)/C(O)=C/Cl,0
CC(=[NH+]/[S-])/C(O)=C/Cl,5 ± 2
C=C(NS)/C(O)=C/Cl,20 ± 2
OC1=C(NS)CC1Cl,50 ± 2
C=C(N[S-])C(=[OH+])CCl,138 ± 9
CC(=[NH+]/S)/C([O-])=C/Cl,145 ± 2

---

isomer,energy
CCC(C)(S)C(F)=S,0
CCC(CS)C(F)=S,4 ± 2
CC[C@@]1(C)S[C@]1(F)S,24 ± 2

---

isomer,energy
CCC(=N)C(CF)C(C)=N,0
C/C=C/C(N)(CF)C(C)=N,27 ± 3
C/C=C/N/C(CF)=C(\C)N,58 ± 3
CC[C@@H]1N[C@]1(CF)C(C)=N,60 ± 3
C=C(N)[C@@]1(CF)N[C@H]1CC,70 ± 3
CC/C=[NH+]\[C-](CF)C(C)=N,93 ± 3

---

isomer,energy
CC#C/C(C=O)=C\C,0
C=CC(=C=CC)C=O,17 ± 1
C=C/C(C#CC)=C/O,24 ± 1
C/C=C(/C=O)C1=CC1,90 ± 1

---

isomer,energy
CCN=C=NCC(N)C(=O)Cl,0
C=N/C(=N/CC)O/C(Cl)=C/N,104 ± 3
C/N=C(\O/C(Cl)=C/N)N1CC1,160 ± 3